Isomers, calculated energies in kcal/mol (gas phase, no zero-point energy; best shapes found; machine-learned potential)

isomer,energy
CC(=O)OC(=O)Cc1ccncc1,0.0
CC(=O)O/C(O)=C\c1ccncc1,14.2 ± 0.9
C=C(O)OC(=O)Cc1ccncc1,17.8 ± 0.9
C=C1OC(=O)C[C@@H]2C=CN=C[C@H]2O1,48.9 ± 0.9

---

isomer,energy
CC1CC=NS1,0.0
C1=NSCCC1,2.5 ± 0.4
[C-]#[N+]SC(C)C,24.0 ± 0.4
C=CC/C=N\S,24.7 ± 0.4
CC1C=CN=[SH]1,41.5 ± 0.4

---

isomer,energy
NC(=O)CC(=O)OC(=O)CCCO,0.0
NC(=O)/C=C(\O)OC(=O)CCCO,6.0 ± 0.9
N=C(O)CC(=O)OC(=O)CCCO,12.8 ± 0.9
O=C1CC(O)(OC(=O)CCCO)N1,15.2 ± 0.9

---

isomer,energy
CC(=O)CC(=O)OC(=O)CCO,0.0
O=C(/C=C/CO)OC(=O)CCO,15.2 ± 0.5
O=C(/C=C\CO)OC(=O)CCO,16.3 ± 0.5
O=C(CCO)OC(=O)CC1CO1,27.4 ± 0.5
O=C(CC1CO1)O/C(O)=C/CO,45.5 ± 0.5
C=C(OCO)OC(=O)CC1CO1,50.2 ± 0.5

---

isomer,energy
CCO[Si](C)(/C=N\C)OC,0.0
CCOC[Si](C)(O)/C=N\C,26.5 ± 0.7
CCOC[SiH](/C=N\C)OC,52.2 ± 0.7
CCOC/[Si](=C\NC)OC,77.9 ± 0.7
CCOC[SiH]([C]NC)OC,83.8 ± 0.7

---

isomer,energy
CC(=O)OC(=O)CS(C)(=O)=O,0.0
CC(=O)O/C(O)=C/S(C)(=O)=O,10.8 ± 0.8
CC(=O)OC(=O)C=S(C)(=O)O,30.6 ± 0.8
C=S(=O)(O)CC(=O)OC(C)=O,45.6 ± 0.8
C=S1(=O)CC(O)(OC(C)=O)O1,53.7 ± 0.8

---

isomer,energy
CC(=O)OC(=O)CC#N,0.0
CC(=O)O/C(O)=C\C#N,10.7 ± 0.6
C=C(O)OC(=O)CC#N,20.8 ± 0.6

---

isomer,energy
CC(F)C(=N)C#CC=O,0.0
C/C(F)=C(\N)C#CC=O,1.1 ± 0.6
CC(F)C(N)=C=C=C=O,6.1 ± 0.6
CC(F)C1=NC/1=C/C=O,8.4 ± 0.6
NC1=C=C(C=O)CC1F,9.1 ± 0.6
CC(F)C1=NC1=C=CO,37.6 ± 0.6

---

isomer,energy
CC(=O)OC(=O)/C=C(/C)O,0.0
CC(=O)CC(=O)OC(C)=O,2.2 ± 0.4
CC(=O)OC(=O)/C=C(\C)O,8.2 ± 0.4
C=C(O)CC(=O)OC(C)=O,14.8 ± 0.4

---

isomer,energy
C[C+](C)C1(C)CC1,0.0
C=CC(C)[C+](C)C,6.3 ± 0.3
C=CCC[C+](C)C,9.6 ± 0.3
C=C[CH+]C(C)(C)C,10.6 ± 0.3